Computed reactions, easiest found (gas phase, no zero-point energy; reactants and products apart; from a machine-learned potential)

reaction, barrier, reaction energy (eV)
OC(S)c1ccc(Cl)cc1 -> O=Cc1ccc(Cl)cc1.S | 1.82 ± 0.03 | 0.36 ± 0.03
OC(S)c1ccc(Cl)cc1 -> O.S=Cc1ccc(Cl)cc1 | 1.92 ± 0.03 | 0.34 ± 0.03
OC(S)c1ccc(Cl)cc1 -> O[C@@H]1S[C@@]12C=CC(Cl)=CC2 | 2.54 ± 0.09 | 1.23 ± 0.03
OC(S)c1ccc(Cl)cc1 -> Clc1ccccc1.OC=S | 3.15 ± 0.09 | 0.46 ± 0.03
OC(S)c1ccc(Cl)cc1 -> S[C@@H]1O[C@@]12C=CC(Cl)=CC2 | 3.51 ± 0.03 | 1.87 ± 0.03
CC(=N)OCc1ccc(F)cc1 -> C=C1C=CC(F)=CC1NC(C)=O | 2.33 ± 0.04 | 0.60 ± 0.04
CC(=N)OCc1ccc(F)cc1 -> CC#N.OCc1ccc(F)cc1 | 2.77 ± 0.04 | 0.48 ± 0.04
CC(=N)OCc1ccc(F)cc1 -> CC1=NC2(C=CC(F)=CC2)CO1 | 4.03 ± 0.04 | 0.79 ± 0.04
C=NOCN1CC=CO1 -> C=NOCN1CC1C=O | 1.54 ± 0.09 | -0.94 ± 0.03
CCCC(S)(C/C=N/N)OC -> CCCC(=S)C/C=N/N.CO | 1.83 ± 0.03 | 0.59 ± 0.03
CCCC(S)(C/C=N/N)OC -> C/C=N/N.CCCC(=S)OC | 3.23 ± 0.03 | 0.22 ± 0.03
CC1CN=C1S.CCC(O)=C=N -> CC[C@@H](O)C(=N)N1C[C@H](C)C1=S | 0.41 ± 0.04 | -2.59 ± 0.04
CC(=O)NCOC(=N)Cc1ccccc1 -> C=NC(C)=O.NC(=O)Cc1ccccc1 | 1.19 ± 0.05 | 0.68 ± 0.05
O=C/C(CO)=N\C=C=S -> O/C=C(/CO)N=C=C=S | 1.07 ± 0.03 | 0.63 ± 0.09
O=C/C(CO)=N\C=C=S -> O=C=C(CO)/N=C\C=S | 1.10 ± 0.03 | 0.06 ± 0.03
O=C/C(CO)=N\C=C=S -> OC1OC/C1=N/C=C=S | 2.42 ± 0.03 | 0.57 ± 0.03
C/C=C(\SN)C(C)Cl -> C=CC(=S)C(C)Cl.N | 1.94 ± 0.02 | 0.35 ± 0.02
C/C=C(\SN)C(C)Cl -> C=C/C(=C/C)SN.Cl | 2.08 ± 0.02 | 0.81 ± 0.02
C/C=C(\SN)C(C)Cl -> C=C/C(=C\C)SN.Cl | 2.32 ± 0.02 | 0.79 ± 0.02
C/C=C(\SN)C(C)Cl -> C/C=C1\SNC1C.Cl | 2.42 ± 0.02 | 1.00 ± 0.02
C/C=C(\SN)C(C)Cl -> CCC(=S=N)C(C)Cl | 3.50 ± 0.02 | 0.81 ± 0.02